Easiest reactions found, calculated (electronic energies, gas phase; products apart; from a machine-learned potential, ±0.5 kcal/mol)

Reactant: O=C(/C=C\O)C(O)O
Product: O=C/C=C(\O)C(O)O
Barrier: 6 kcal/mol
Reaction energy: 3 kcal/mol

Reactant: O=C(/C=C\O)C(O)O
Product: O.O=CC(=O)/C=C\O
Barrier: 46 kcal/mol
Reaction energy: 13 kcal/mol

Reactant: O=C(/C=C\O)C(O)O
Product: O=C=CC=O.OCO
Barrier: 68 kcal/mol
Reaction energy: 27 kcal/mol

Reactant: O=C(/C=C\O)C(O)O
Product: O=C1C[C@@H](O)O[C@@H]1O
Barrier: 70 kcal/mol
Reaction energy: 1 kcal/mol

Reactant: O=C(/C=C\O)C(O)O
Product: OC=C=C(O)C(O)O
Barrier: 81 kcal/mol
Reaction energy: 37 kcal/mol